Lowest calculated barriers found (gas phase, electronic energies; relative to separate molecules; ±2 kJ/mol)

Start: C#CC(F)(F)F.NO
→ NO/C=C/C(F)(F)F: barrier 167 kJ/mol; energy change -167 kJ/mol  (addition)